Calculated reaction energies (gas phase, no zero-point energy; products apart; closed-shell steps only; ±3 kJ/mol)

CCC/C(C)=C(/N)[N:1]([CH3:2])[NH2:3] → CCC/C(C)=C(/N)[N:1]=[CH2:2].[NH3:3] (loss of ammonia): broken N1-N3, C2-H4; formed N3-H4; reaction energy -44 kJ/mol